Computed activation energies (electronic energies, gas phase; relative to separate molecules; closed-shell steps only)

reaction, barrier (eV)
C[C@H](CF)[C@@H](CCl)NO -> CC(CF)C(=N)CCl.O | 2.65 ± 0.03
C[C@H](CF)[C@@H](CCl)NO -> C=C(NO)C(C)CF.Cl | 2.85 ± 0.03
C[C@H](CF)[C@@H](CCl)NO -> C[C@H](CF)N[C@H](O)CCl | 3.63 ± 0.03
C[C@H](CF)[C@@H](CCl)NO -> CC(/C=N/O)CF.CCl | 3.71 ± 0.09
C[C@H](CF)[C@@H](CCl)NO -> CC(C=N)CF.OCCl | 3.73 ± 0.09
O=C=NC(=O)O.O=c1ccn(O)o1 -> O=C(N=C(O)O)On1ccc(=O)o1 | 0.44 ± 0.04
O=C=NC(=O)O.O=c1ccn(O)o1 -> O=C=NC(O)(O)c1cc(=O)on1O | 2.64 ± 0.04
O=C=NC(=O)O.O=c1ccn(O)o1 -> N#CO[C@H]1C(=O)ON(O)[C@H]1C(=O)O | 3.26 ± 0.04
CC1=C=NC(CO)N1 -> CC(=N)[C]/N=C\CO | 0.84 ± 0.03
CC(Cl)N=C(N)N -> CC(Cl)NC(=N)N | 1.92 ± 0.02
CC(Cl)N=C(N)N -> CC(Cl)/N=C(\[NH-])[NH3+] | 2.25 ± 0.02
CC(Cl)N=C(N)N -> C/C(Cl)=N\C(=N)N.[H][H] | 2.87 ± 0.02